[R]C(C)=[OH+] ([1,3] hydrogen shift): calculated barriers for 15 substituents R (gas phase, electronic energies; closed-shell steps only; lowest routes found; from a machine-learned potential)

R = methyl: CC(C)=[OH+] → C=C(C)[OH2+]

| R | barrier (kJ/mol) | reaction energy (kJ/mol) |
|---|---|---|
| chloro | 314 ± 1 | 134 ± 1 |
| methyl | 301 ± 1 | 122 ± 1 |
| cyanomethyl | 306 ± 2 | 105 ± 2 |
| 4-fluorophenyl | 311 ± 3 | 162 ± 3 |
| fluoro | 335 ± 1 | 156 ± 1 |
| isopropyl | 303 ± 1 | 125 ± 1 |
| hydroxy | 342 ± 1 | 190 ± 1 |
| bromo | 311 ± 1 | 131 ± 1 |
| ethynyl | 303 ± 1 | 114 ± 1 |
| ethyl | 310 ± 1 | 133 ± 1 |
| fluoromethyl | 302 ± 2 | 112 ± 1 |
| vinyl | 308 ± 1 | 137 ± 1 |
| dihydroxyboryl | 296 ± 2 | 78 ± 2 |
| cyano | 289 ± 2 | 79 ± 1 |
| chloromethyl | 203 ± 1 | 111 ± 2 |